Substituent effects on [R]C(=O)CC(=O)O ([1,3] hydrogen shift), computed (gas phase, electronic energies; closed-shell steps only; lowest routes found; from a machine-learned potential, ±0.5 kcal/mol)

R = fluoro: O=C(O)CC(=O)F → O=C(O)/C=C(/O)F

| R | barrier relative to R = H (kcal/mol) | reaction energy (kcal/mol) |
|---|---|---|
| dimethylamino | -8.8 | 18.8 |
| trimethylsilyl | -6.0 | 0.5 |
| amino | -5.7 | 10.3 |
| silyl | -3.8 | -1.9 |
| allyl | -3.2 | 4.8 |
| 2-furyl | -3.2 | 6.3 |
| hydroxymethyl | -2.5 | 4.5 |
| ethyl | -2.5 | 5.6 |
| isopropyl | -2.3 | 5.9 |
| 2-hydroxyethyl | -1.8 | 3.1 |
| carboxymethyl | -0.7 | 5.3 |
| H | 0.0 | 2.2 |
| chloromethyl | 0.1 | 4.1 |
| cyanomethyl | 0.9 | 5.4 |
| dihydroxyboryl | 1.9 | 4.5 |
| cyano | 2.5 | 3.4 |
| methoxycarbonyl | 3.6 | 5.2 |
| trifluoromethyl | 4.3 | 6.7 |
| hydroxy | 4.9 | 6.6 |
| trifluoromethoxy | 6.9 | 19.5 |
| fluoro | 8.9 | 18.8 |
(R = H: 61.6 kcal/mol)